Calculated reaction energies (electronic energies, gas phase; relative to separate molecules; ±1 kcal/mol)

Reactant: N=c1[c-][nH+]c(Br)no1.O=C[C@H]1C[C@@H]1P
Product: N=C1ON=C(Br)N[C@H]1P[C@H]1C[C@@H]1C=O
Reaction energy: -64.4 kcal/mol